Isomers by computed energy, kcal/mol (electronic energies, gas phase; best shapes found)

O=NC1=CCS(Br)=N1  0.0
O=NC1=CCSN1Br  9.0 ± 2.1
BrN1SCC2ON=C21  20.1 ± 2.1

CB(C)SC(C)=C(C)C  0.0
CB1SC1(C)C(C)(C)C  5.8 ± 0.6
CB(C)C(=S)C(C)(C)C  16.3 ± 0.6

S=C1NCCS1  0.0
SC1=NCCS1  9.3 ± 0.4
S=C=NCCS  12.2 ± 0.4
C=NC(=S)SC  27.4 ± 0.4

CC1C=C(C(F)=S)NC1  0.0
F/C(S)=C1/NC[C@@H]2C[C@H]12  17.0 ± 0.6
C=[NH+]C(/C=C/C)=C(\F)[S-]  28.1 ± 0.6

CC1(F)NCOC1(C)C  0.0
C=C(C)C(C)(F)NCO  12.1 ± 0.7
C[C@@H]1CN(CO)[C@]1(C)F  17.7 ± 0.7

CC(O)(F)C(=O)C=C=N  0.0
CC1(F)O/C(=C/N)C1=O  10.3 ± 0.6
CC(O)(F)C(=O)C#CN  14.8 ± 0.6
CC(O)(F)C(O)=C=C=N  24.1 ± 0.6

CC(=O)N/C=C(\[SiH2]O)C(=N)N  0.0
C[C@@H]1N[C@H]2NC(N)=C2[Si@@H](O)O1  1.5 ± 0.8
CC(=O)N[C@@H]1NC(=N)[C@@H]1[SiH2]O  12.4 ± 0.8
CC(=O)NC1NC(N)=C1[SiH2]O  21.1 ± 0.8
C/C(O)=N/[C@@H]1N=C(N)[C@H]1[SiH2]O  24.0 ± 0.8
CC(=O)NC1[NH2+]C([NH-])=C1[SiH2]O  46.6 ± 0.8

C=NC(C)(F)Cl  0.0
C=NC(F)CCl  3.4 ± 0.4
C=NC(Cl)CF  7.1 ± 0.4

C=C1C#CCC/C(N=O)=N/C1  0.0
C=C=C1CNC2(N=O)CC=C12  5.7 ± 2.2
C=C=C=C1CCC1(N=C)N=O  14.6 ± 2.2
C#CC#CC(CC)(N=C)N=O  15.8 ± 2.2
O=N[C@@]12CC[C@@]13C#CCCN32  43.7 ± 2.2

C[C@@H]1S[C@H](C)[C@@H](CN)N1C  0.0
C[C@@H]1SCC[C@@H](CN)N1C  1.5 ± 0.7
C[C@@H]1S[C@@H](C)N(C)[C@@H]1CN  3.4 ± 0.7
C=C[C@@H](CN)N(C)[C@H](C)S  24.0 ± 0.7
C=CC(CN)[NH+](C)C(C)[S-]  35.3 ± 0.7